Computed reactions, easiest found (gas phase, no zero-point energy; products apart; machine-learned potential, ±3 kJ/mol)

C#CO/C(CCS)=N\[SiH3]
1. C=C=O.[SiH3]N=C=CCS; barrier 130 kJ/mol, reaction energy -18 kJ/mol